Calculated reactions, lowest barriers found (electronic energies, gas phase; reactants and products apart; from a machine-learned potential)

# C[C@@]1(N2OS2)C[C@@H]1O.N#COP1CS1

| product | reaction energy (kJ/mol) | barrier (kJ/mol) | kind |
|---|---|---|---|
| C[C@@]1(N2OS2)C[C@@H]1OC(=N)OP1CS1 | -112 ± 4 | 185 ± 4 | addition |

* * *

# CSN(O)C1=C(O)N(C)OC1

| product | reaction energy (kJ/mol) | barrier (kJ/mol) | kind |
|---|---|---|---|
| CS/N=C1\CON(C)C1=O.O | -211 ± 3 | 39 ± 3 | loss of water |
| CN1OC/C(=N\O)C1=O.CS | -82 ± 3 | 64 ± 3 | loss of methanethiol |
| C/N=C(\O)C1(N(O)SC)CO1 | -106 ± 3 | 149 ± 9 | [1,3] shift of a group |
| C/N=C(/O)C(C=O)N(O)SC | -182 ± 3 | 202 ± 9 |  |